Loss of ethane, calculated barrier (gas phase, electronic energies; closed-shell steps only; ±0.6 kcal/mol)

(barrier; kcal/mol)
CC[O+]([BH2-]C(C)N1CS1)CPN → CC.CC([BH-]1[NH2+]PCO1)N1CS1: 58
CCC1OCC=C1C → CC.Cc1ccoc1: 74
CCC(=O)NC(C)=S → CC.CC(=S)N=C=O: 89
CCC(O)N1CC=NC1=N → CC.N=C1N=CCN1C=O: 94